Calculated start, saddle point and product (electronic energies, gas phase; ±0.6 kcal/mol)

C=C(BC)/C=N/C → CB=C(C)/C=N/C ([1,3] hydrogen shift)

Start (Å)
C 0.928 -2.122 0.748
C 0.295 -1.076 0.179
B -0.867 -1.379 -0.817
C -1.952 -0.363 -1.268
C 0.698 0.271 0.611
N 0.336 1.326 -0.001
C 0.835 2.584 0.512
H 0.699 -3.136 0.452
H 1.677 -1.989 1.522
H -0.895 -2.500 -1.233
H -1.551 0.102 -2.178
H -2.118 0.457 -0.574
H -2.894 -0.833 -1.546
H 1.364 0.326 1.485
H 1.436 2.471 1.421
H 1.438 3.067 -0.256
H -0.008 3.242 0.720

Saddle point (Å), 51.7 kcal/mol above the start
C 0.372 -2.053 0.448
C 0.424 -0.791 -0.252
B -0.866 -1.249 -0.681
C -2.317 -0.665 -0.832
C 0.982 0.442 0.244
N 0.820 1.556 -0.356
C 1.425 2.718 0.259
H 0.814 -2.948 0.030
H 0.287 -2.085 1.539
H -0.826 -2.510 -0.362
H -2.327 -0.019 -1.711
H -2.568 -0.033 0.022
H -3.095 -1.414 -0.953
H 1.569 0.386 1.172
H 1.941 2.490 1.199
H 2.136 3.163 -0.437
H 0.653 3.462 0.450

Product (Å), 13.8 kcal/mol from the start
C 0.279 -2.189 0.822
C -0.080 -0.857 0.211
B -1.196 -0.560 -0.581
C -2.418 -0.270 -1.445
C 0.801 0.279 0.455
N 0.597 1.427 -0.068
C 1.531 2.480 0.268
H 1.246 -2.540 0.457
H 0.344 -2.118 1.910
H -0.458 -2.956 0.589
H -2.134 0.150 -2.409
H -3.125 0.397 -0.955
H -2.931 -1.216 -1.639
H 1.661 0.109 1.120
H 2.330 2.138 0.935
H 1.979 2.877 -0.642
H 0.999 3.299 0.752

Bond lengths, start to saddle to product (Å; atoms in order): B3-H10 1.20, 1.30, 2.77; C1-H10 2.72, 1.52, 1.09


CC1(C)CC(F)=C(Cl)C1 → C=C(F)C1(Cl)CC1(C)C ([1,3] shift of a group)

Start (Å)
C 0.929 -0.638 -1.556
C 0.180 0.057 -0.430
C -0.166 1.487 -0.832
C 1.006 0.091 0.882
C -0.029 -0.151 1.924
F 0.252 0.012 3.214
C -1.191 -0.570 1.431
Cl -2.572 -0.999 2.346
C -1.131 -0.691 -0.059
H 0.325 -0.658 -2.464
H 1.859 -0.116 -1.780
H 1.172 -1.666 -1.286
H -0.802 1.494 -1.717
H 0.737 2.055 -1.057
H -0.698 1.998 -0.027
H 1.513 1.046 1.021
H 1.766 -0.695 0.910
H -1.099 -1.743 -0.355
H -2.000 -0.241 -0.542

Saddle point (Å), 71.4 kcal/mol above the start
C 0.576 -0.345 -2.142
C 0.027 0.122 -0.839
C -0.381 1.547 -0.722
C 1.447 -0.330 1.664
C 0.151 -0.181 2.126
F -0.020 0.364 3.342
C -0.960 -0.481 1.376
Cl -2.532 -0.336 2.025
C -0.769 -0.894 -0.051
H -0.221 -0.463 -2.889
H 1.290 0.370 -2.546
H 1.064 -1.317 -2.046
H -1.342 1.721 -1.229
H 0.352 2.207 -1.183
H -0.522 1.836 0.320
H 2.263 0.089 2.231
H 1.657 -0.939 0.803
H -0.272 -1.869 -0.107
H -1.757 -1.026 -0.510

Product (Å), 23.1 kcal/mol from the start
C -1.187 0.423 -1.865
C -0.164 0.230 -0.777
C 0.668 1.458 -0.498
C 0.956 -0.809 2.443
C -0.059 -0.305 1.756
F -0.825 0.659 2.302
C -0.498 -0.666 0.396
Cl -2.078 -1.459 0.430
C 0.494 -1.121 -0.633
H -1.919 1.174 -1.568
H -0.691 0.771 -2.772
H -1.719 -0.495 -2.095
H 0.029 2.303 -0.247
H 1.243 1.719 -1.387
H 1.365 1.300 0.323
H 1.182 -0.448 3.433
H 1.556 -1.592 2.012
H 1.533 -1.160 -0.339
H 0.164 -1.909 -1.292

Bond lengths, start to saddle to product (Å; atoms in order): C2-C4 1.55, 2.91, 3.56; C2-C7 2.39, 2.50, 1.51